[1,3] shift of a group, calculated barrier and reaction energy (electronic energies, gas phase; closed-shell steps only; machine-learned potential)

(barrier, reaction energy; kcal/mol)
- O=C(Cl)N1CN=CC1=S → O=C(Cl)SC1=NCN=C1: 36.8 ± 0.6, 6.8 ± 0.6
- CC1=NC1(O)C#CF → CC1=NC(F)=C=C1O: 37.4 ± 2.1, -11.4 ± 0.6
- CC1=C(C)C1C#CN=S → CC1=C(C)C1C(=S)C#N: 50.7 ± 2.1, -60.2 ± 2.1
- NC1CCSS1 → [S-]C1CCS[NH2+]1: 58.7 ± 2.0, 36.6 ± 0.4
- C=C(CN)C(C)OC(C)C → C/C=C(/CN)COC(C)C: 67.4 ± 0.7, 2.4 ± 0.7
- CCC1CN(S)C=N1 → CCC1CN1/C=N/S: 71.5 ± 2.1, 26.2 ± 0.6
- OC(=[OH+])CC(F)F → C=C(O)[OH+]C(F)F: 76.3 ± 0.5, 50.9 ± 0.5